Calculated relative energies of isomers, kcal/mol (electronic energies, gas phase; best shapes found; ±0.6 kcal/mol)

C#C[C@@H]1C(C)=C(C)C[C@H]1C < C=C1[C@H]2[C@H](C)C=C(C)[C@@]12C < C=C=CC(C)CC(C)=C=C
0, 5, 33

CC=C=C=NC(CCl)NC < ClC[C@@H]1NC[C@H](C2=CC2)N1 < CN1[C@@H](C2=CC2)N[C@@H]1CCl < CNC(CCl)N[C]C1=CC1
0, 1, 27, 42

CC[Si](C)(NC)SC(C)C < CC[SiH](C)N(C)SC(C)C < C[CH-][S+](C)N(C)[SiH](C)CC
0, 33, 80

O=CC1=CCC(=O)S1 < O=C1CC=C2SC2O1 < O=CC1CC(=O)C1=S < O=C1C[C@@H]2C(=S)[C@@H]2O1 < O=C1CC2C=C2SO1
0, 31, 32, 33, 64

C=C=CONC=O < CC#CONC=O < C=C=C1ONC1O
0, 8, 16

C[C@@H]1[C@@H](C)OC2=C(F)[SiH2]C[C@@H]21 < CC1=C(F)[SiH2]C[C@@H]1[C@H](C)C=O < C/C=C(\C)C1C[SiH2]C(F)=C1O < C=C[C@@H](C)[C@H]1C[SiH2]C(F)=C1O
0, 2, 6, 9